Calculated reactions and barriers (electronic energies, gas phase; products apart)

CC(F)=[C:3]=[N:2]C[BH2:1]>>C/C(F)=[CH:3]/[N:2]1C[BH:1]1
broken B1–H4; formed B1–N2, C3–H4
activation energy 12.0 ± 0.5 kcal/mol, energy change -29.7 ± 0.5 kcal/mol

* * *

CC(Cl)C(=[CH2:1])[N:2](C)[OH:3]>>CC(Cl)/C([CH2:1][OH:3])=[N:2]/C
broken N2–O3; formed C1–O3
activation energy 51.9 ± 2.1 kcal/mol, energy change -32.9 ± 0.6 kcal/mol

CC(Cl)C(N(O)[CH3:2])=[CH2:1]>>CC(Cl)/C(=[N+](\O)[CH2-:2])[CH3:1]
broken C2–H3; formed C1–H3
activation energy 55.4 ± 0.6 kcal/mol, energy change 26.1 ± 0.6 kcal/mol

C=C(N(C)O)[CH:1]([CH3:2])[Cl:3]>>C=C(N(C)O)[CH:1]=[CH2:2].[ClH:3]
broken C1–Cl3, C2–H4; formed Cl3–H4
activation energy 56.4 ± 0.6 kcal/mol, energy change 18.0 ± 0.6 kcal/mol

C=C(C(C)Cl)[N:1]([CH3:2])[OH:3]>>C=C(C(C)Cl)[N:1]=[CH2:2].[OH2:3]
broken N1–O3, C2–H4; formed O3–H4
activation energy 58.1 ± 0.6 kcal/mol, energy change -22.3 ± 0.6 kcal/mol

CC(Cl)[C:2](N(C)[OH:3])=[CH2:1]>>C[C@H](Cl)[C@:2]1([CH3:1])N(C)[O:3]1
broken O3–H4; formed C1–H4, C2–O3
activation energy 66.1 ± 0.6 kcal/mol, energy change 1.5 ± 0.6 kcal/mol

CC(Cl)[C:2](N(C)[OH:3])=[CH2:1]>>C[C@H](Cl)[C@@:2]1([CH3:1])N(C)[O:3]1
broken O3–H4; formed C1–H4, C2–O3
activation energy 66.8 ± 0.6 kcal/mol, energy change 1.2 ± 0.6 kcal/mol